Lowest calculated barriers found (gas phase, electronic energies; reactants and products apart; closed-shell steps only)

# CN(C)/C(=N\O)[C@@H]1C[C@@H]1[SiH3]
- CN(C)C1=CCC([SiH3])N1O: ΔE -5.6 ± 0.7 kcal/mol, Ea = 49.5 ± 0.7 kcal/mol  ([1,3] shift of a group)
- CN(C)/C(=[NH+]\[O-])[C@@H]1C[C@@H]1[SiH3]: ΔE 11.1 ± 0.7 kcal/mol, Ea = 55.5 ± 0.7 kcal/mol  ([1,2] hydrogen shift)
- C=C([SiH3])C/C(=N/O)N(C)C: ΔE -3.8 ± 0.7 kcal/mol, Ea = 64.1 ± 2.1 kcal/mol
- C.C/N=C(\N=O)[C@@H]1C[C@@H]1[SiH3]: ΔE 26.8 ± 2.1 kcal/mol, Ea = 84.4 ± 0.7 kcal/mol  (loss of methane)
- CC([SiH3])/C=C(/N=O)N(C)C: ΔE 9.6 ± 0.7 kcal/mol, Ea = 90.2 ± 0.7 kcal/mol

# O=C1N=CCN1
- N=CCN=C=O: ΔE 11.5 ± 0.4 kcal/mol, Ea = 43.6 ± 0.4 kcal/mol
- OC1=NCC=N1: ΔE 9.6 ± 0.4 kcal/mol, Ea = 54.6 ± 0.4 kcal/mol  ([1,3] hydrogen shift)
- N/C=C\N=C=O: ΔE 9.3 ± 0.4 kcal/mol, Ea = 67.1 ± 0.4 kcal/mol
- [C-]#[N+]C(=O)NC: ΔE 21.9 ± 0.4 kcal/mol, Ea = 80.8 ± 0.4 kcal/mol
- C#N.CN=C=O: ΔE 21.4 ± 0.4 kcal/mol, Ea = 116.0 ± 0.6 kcal/mol  (loss of hydrogen cyanide)

# C[C@@]12C[SiH2]N(C[C@H]1C(N)=O)C2
- C[C@@]12C[SiH2]N(C[C@H]1C(=N)O)C2: ΔE 12.3 ± 0.8 kcal/mol, Ea = 46.0 ± 0.8 kcal/mol  ([1,3] hydrogen shift)
- C[C@]1(C[SiH3])CN=C[C@H]1C(N)=O: ΔE 20.9 ± 0.8 kcal/mol, Ea = 74.0 ± 0.8 kcal/mol
- CC12CCN(C1)[SiH2]C2.N=C=O: ΔE 17.8 ± 0.8 kcal/mol, Ea = 89.1 ± 0.8 kcal/mol  (loss of isocyanic acid)
- C=C1CN([SiH2]C)CC1C(N)=O: ΔE 5.2 ± 0.8 kcal/mol, Ea = 103.0 ± 0.8 kcal/mol
- CC12C[SiH2][NH+](C/C1=C(\N)[O-])C2: ΔE 42.4 ± 0.8 kcal/mol, Ea = 114.7 ± 0.8 kcal/mol  (hydrogen shift)

# O=C1C=C(F)C(=O)O1.c1ccoc1
- O=C1OC(=O)[C@]2(F)[C@@H]3C=C[C@@H](O3)[C@H]12: ΔE -12.3 ± 0.9 kcal/mol, Ea = 17.0 ± 0.9 kcal/mol  ([4+2] cycloaddition)
- O=C1C=C(F)[C@@]2(O1)O[C@@H]1C=C[C@H]2O1: ΔE 10.2 ± 0.9 kcal/mol, Ea = 27.3 ± 0.9 kcal/mol  ([4+2] cycloaddition)
- O=C1CC(F)(c2ccco2)C(=O)O1: ΔE -25.4 ± 0.9 kcal/mol, Ea = 52.7 ± 2.2 kcal/mol  (addition)
- O=C1CC(F)(c2ccoc2)C(=O)O1: ΔE -24.1 ± 0.9 kcal/mol, Ea = 60.4 ± 0.9 kcal/mol  (addition)
- O=C1OC2=C[C@@]1(F)[C@@H]1OC=C[C@@H]1O2: ΔE 58.2 ± 0.9 kcal/mol, Ea = 61.5 ± 1.0 kcal/mol  ([4+2] cycloaddition)
- O=C1OC2=C(F)[C@@H]1[C@@H]1OC=C[C@@H]1O2: ΔE 58.7 ± 0.9 kcal/mol, Ea = 62.6 ± 0.9 kcal/mol  ([4+2] cycloaddition)
- O=C1OC2=C(F)[C@@H]1[C@@H]1C=CO[C@@H]1O2: ΔE 57.4 ± 0.9 kcal/mol, Ea = 65.0 ± 0.9 kcal/mol  ([4+2] cycloaddition)
- O=C1OC(O)=CC1(F)c1ccco1: ΔE -4.7 ± 0.9 kcal/mol, Ea = 79.7 ± 0.9 kcal/mol  (addition)
- O=C1OC(O)=C(F)C1c1ccco1: ΔE 1.2 ± 0.9 kcal/mol, Ea = 81.3 ± 0.9 kcal/mol  (addition)

# C=C(C)C(=C)SCCC
- CCCSC1=C(C)CC1: ΔE 4.8 ± 0.6 kcal/mol, Ea = 41.5 ± 0.6 kcal/mol  (ring closure (ring of 4))
- C=C(C)C(C)=S.C=CC: ΔE 17.8 ± 0.6 kcal/mol, Ea = 46.6 ± 0.6 kcal/mol  (loss of propene)
- C=C1S[C@@H](CC)C[C@H]1C: ΔE -19.9 ± 0.6 kcal/mol, Ea = 97.8 ± 0.6 kcal/mol

# CCC1(C)OC1=S
- CCC1(C)SC1=O: ΔE -15.3 ± 0.5 kcal/mol, Ea = 16.1 ± 0.5 kcal/mol  ([1,3] shift of a group)
- CCC(=S)C(C)=O: ΔE -16.8 ± 0.5 kcal/mol, Ea = 52.2 ± 0.5 kcal/mol
- CCC(=O)C(C)=S: ΔE -17.1 ± 0.5 kcal/mol, Ea = 53.3 ± 0.5 kcal/mol

# C#CCC1=CC(=O)OC1=O.O=COO
- O=C1C=C(CC2=CO2)C(=O)O1.O=CO: ΔE -14.3 ± 0.6 kcal/mol, Ea = 24.7 ± 0.6 kcal/mol
- C#C/C=C1\C(=O)OC(=O)[C@@H]1[C@H](O)OO: ΔE -3.0 ± 0.6 kcal/mol, Ea = 44.0 ± 0.6 kcal/mol  (addition)

# Cl[C@@]12CC[C@@H](CO1)O2
- OCC1CC=C(Cl)O1: ΔE 8.3 ± 0.6 kcal/mol, Ea = 63.0 ± 0.6 kcal/mol
- OC1CC=C(Cl)OC1: ΔE 4.7 ± 0.6 kcal/mol, Ea = 63.9 ± 0.6 kcal/mol
- O=CCCCC(=O)Cl: ΔE -12.6 ± 0.6 kcal/mol, Ea = 69.9 ± 0.6 kcal/mol
- OC1(Cl)CC=CCO1: ΔE -4.3 ± 0.6 kcal/mol, Ea = 72.5 ± 0.6 kcal/mol
- O=C[C@@H]1CC[C@@H](Cl)O1: ΔE -2.7 ± 0.6 kcal/mol, Ea = 80.4 ± 0.6 kcal/mol
- ClC[C@@]12C[C@@H](CO1)O2: ΔE 24.5 ± 0.6 kcal/mol, Ea = 91.3 ± 0.6 kcal/mol